Computed reactions and their energies (electronic energies, gas phase; products apart; ±0.03 eV)

Start: C#CC(N)(/C(C)=C/N)N(C)C
1. C#CC(=N)/C(C)=C/N.CNC; reaction energy 0.32 eV